Isomers by computed energy, kcal/mol (gas phase, electronic energies; best shapes found; machine-learned potential)

isomer,energy
NC1CC=N/C(=N/S)C1,0.0
NC1CCN=C(N=S)C1,19.0 ± 2.1
C/C(N=S)=N\CCC=N,36.2 ± 2.1
CC/N=C(\CC=N)N=S,37.9 ± 2.1
NC1C=C(N=[SH+])[N-]CC1,43.8 ± 2.1

isomer,energy
N#CCC(=N)CBr,0.0
N#CC/C(N)=C\Br,3.4 ± 0.5
N=C1CC(CBr)=N1,21.2 ± 0.5

isomer,energy
CCC/C=C/C(=N)[Si](C)(C)C,0.0
C=CCCCC(=N)[Si](C)(C)C,3.1 ± 0.8
C[Si](C)(C)C(=N)CC1CCC1,5.8 ± 0.8

isomer,energy
CS(=O)CC(=N)S(C)=O,0.0
CS(=O)/C([NH-])=C/[S+](C)O,14.4 ± 0.6
[CH2-][S+](O)CC(=N)S(C)=O,30.7 ± 0.6
[CH2-][S+](O)C(=N)CS(C)=O,30.8 ± 0.7

isomer,energy
O=C1SOSC=C1OP,0.0
O=C1SOSC(P)C1=O,0.3 ± 0.6
O=C1SOSC(O)C1=P,6.3 ± 0.7
O=c1sosocc1P,14.1 ± 0.6
O=S1OC(=S)C2(P)OC12,15.0 ± 0.6
O=C1SOSCOC1=P,17.0 ± 0.6
O=C1SOS[C@@H]2O[C@]12P,19.8 ± 0.6
POC1=C2OC2SOS1,50.3 ± 0.7

isomer,energy
N=C(Cc1cccs1)C(=O)O,0.0
N/C(=C/c1cccs1)C(=O)O,0.5 ± 0.8
N=C1CC2(CC=CS2)OC1=O,12.5 ± 0.8
N=C1C[C@@H]2SC=C[C@H]2OC1=O,17.3 ± 0.8

isomer,energy
C=C(CC)N[SiH3],0.0
CCC(=N)C[SiH3],9.0 ± 0.4
CC(=N)CC[SiH3],9.5 ± 0.4
CC/C(N)=C/[SiH3],9.9 ± 0.4
C/C=C(/N)C[SiH3],13.3 ± 0.4
CCC(=[NH2+])C[SiH2-],39.4 ± 0.5

isomer,energy
CCC(=N)Cc1ccncc1,0.0
C/C=C(\N)Cc1ccncc1,1.5 ± 0.8
CCC(=N)[C@H]1[C@@H]2C=CN=C[C@@H]21,32.3 ± 0.8
N=C1CCC2C=C(CC=N2)C1,42.2 ± 0.8

isomer,energy
CC(C)CC1C[NH+]=C1O,0.0
CC(C)CC1C[NH2+]C1=O,5.0 ± 0.6
CC(C)C[CH+]CC(N)=O,18.2 ± 0.6

isomer,energy
CC1CSOC1=O,0.0
O=C1CCCSO1,2.9 ± 0.5
O[C@@]12C[C@@H]1CSO2,35.4 ± 0.5
O=C1CC1CSO,46.9 ± 0.5